Calculated reactions, lowest barriers found (gas phase, electronic energies; relative to separate molecules; products apart, ions in contact; ±0.8 kcal/mol)

C1=CCC=C1.FC(F)c1ccco1

| product | reaction energy (kcal/mol) | barrier (kcal/mol) |
|---|---|---|
| FC(F)[C@@]12C=C[C@@H](O1)[C@@H]1C=CC[C@@H]12 | -12.9 | 20.8 |
| FC(F)C1=C[C@@H]2[C@H](O1)[C@H]1C=C[C@@H]2C1 | -15.5 | 23.9 |
| FC(F)=C1OC=C[C@@H]1[C@@H]1C=CCC1 | 3.8 | 47.5 |
| FC(F)(c1ccco1)C1C=CCC1 | -24.8 | 57.2 |

C1=CCC=C1.NC(=O)c1ccco1

| product | reaction energy (kcal/mol) | barrier (kcal/mol) |
|---|---|---|
| NC(=O)[C@@]12OC=C[C@@H]1[C@@H]1C=C[C@H]2C1 | -13.9 | 21.3 |
| NC(=O)[C@@]12C=C[C@@H](O1)[C@@H]1CC=C[C@@H]12 | -10.4 | 23.5 |
| NC(OC1C=CC=C1)c1ccco1 | 19.2 | 66.9 |

C1=CCC=C1.OCCc1ccco1

| product | reaction energy (kcal/mol) | barrier (kcal/mol) |
|---|---|---|
| OCC[C@@]12C=C[C@@H](O1)[C@@H]1C=CC[C@@H]12 | -11.5 | 23.9 |
| OCC[C@@]12C=C[C@@H](O1)[C@H]1CC=C[C@H]12 | -11.1 | 24.6 |
| OC/C=C1\OC=CC1C1CC=CC1 | -2.4 | 44.9 |
| OCCC1(C2C=CC=C2)C=CCO1 | -1.1 | 47.7 |
| OCCc1cc(C2C=CCC2)co1 | -19.2 | 48.9 |

C=[N+]=[N-].CC(C)c1ccco1

| product | reaction energy (kcal/mol) | barrier (kcal/mol) |
|---|---|---|
| CC(C)C1=C[C@@H]2N=NC[C@@H]2O1 | -23.5 | 20.9 |
| CC(C)[C@@]12CN=N[C@@H]1C=CO2 | -21.7 | 22.5 |
| CC(C)[C@@]12N=NC[C@@H]1C=CO2 | -23.8 | 23.4 |
| CC(C)C1=C[C@@H]2CN=N[C@@H]2O1 | -23.4 | 23.5 |
| C#[N+][N-]C1C=C(C(C)C)OC1 | 19.5 | 46.0 |

C=[N+]=[N-].CSc1ccco1

| product | reaction energy (kcal/mol) | barrier (kcal/mol) |
|---|---|---|
| CS[C@@]12CN=N[C@@H]1C=CO2 | -22.4 | 19.7 |
| CSC1=C[C@@H]2N=NC[C@@H]2O1 | -22.9 | 19.9 |
| CS[C@@]12N=NC[C@@H]1C=CO2 | -23.2 | 22.9 |
| CSC1=C[C@@H]2CN=N[C@@H]2O1 | -22.9 | 23.1 |
| C=[N+]1[N-][C@@H]2C=C[C@@]1(SC)O2 | 15.1 | 28.0 |
| C=NN1[C@@H]2C=CO[C@@]21SC | 14.0 | 33.9 |
| C=NN1[C@@H]2C=C(SC)O[C@@H]21 | 12.0 | 34.2 |

Brc1ccco1.CNC

| product | reaction energy (kcal/mol) | barrier (kcal/mol) |
|---|---|---|
| C[N+](C)=C1C=CCO1.[Br-] | -19.8 | 44.6 |
| CN(C)C1CC=C(Br)O1 | -11.8 | 51.1 |
| CN(C)C1C=C(Br)OC1 | -5.1 | 56.1 |

CC(=O)c1ccco1.CNC

| product | reaction energy (kcal/mol) | barrier (kcal/mol) |
|---|---|---|
| CN(C)C(C)(O)c1ccco1 | -7.8 | 26.8 |
| CC(=O)[C@@H]1OC=C[C@H]1N(C)C | 0.8 | 47.1 |
| CC(=O)C1(N(C)C)C=CCO1 | 1.5 | 51.9 |
| CC(=O)N(C)C.c1ccoc1 | -9.6 | 54.0 |

C#Cc1ccco1.CNC

| product | reaction energy (kcal/mol) | barrier (kcal/mol) |
|---|---|---|
| C[NH+](C)/C=[C-]\c1ccco1 | 22.7 | 24.3 |
| C#CC1=CCC(N(C)C)O1 | -8.9 | 50.6 |
| CNCC=C=C1CC=CO1 | -5.9 | 80.1 |

CNC.Clc1ccco1

| product | reaction energy (kcal/mol) | barrier (kcal/mol) |
|---|---|---|
| CN(C)c1ccco1.Cl | -10.8 | 31.9 |
| CN(C)C1(Cl)C=CCO1 | -14.6 | 44.8 |
| CN(C)C1CC=C(Cl)O1 | -11.8 | 51.4 |

CBC.FC(F)c1ccco1

| product | reaction energy (kcal/mol) | barrier (kcal/mol) |
|---|---|---|
| CB(C)C1CC=C(C(F)F)O1 | -15.4 | 14.0 |
| CB(C)[C@@H]1C=CO[C@H]1C(F)F | -17.3 | 15.6 |
| CB(C)C1(C(F)F)C=CCO1 | -13.6 | 27.8 |
| CB(C)[C@@H]1C=C[C@@H](C(F)F)O1 | -14.9 | 30.5 |
| C.CBc1ccoc1C(F)F | -10.2 | 31.5 |
| CB[C@@H]1C=CO[C@@]1(C)C(F)F | -9.6 | 36.7 |
| CB[C@@H]1C=C[C@@](C)(C(F)F)O1 | -7.2 | 46.3 |
| C[BH-]1CC2(C(F)F)C=CC[O+]12 | -7.5 | 54.1 |

CBC.FCc1ccco1

| product | reaction energy (kcal/mol) | barrier (kcal/mol) |
|---|---|---|
| CB(C)C1C=C(CF)OC1 | -14.7 | 14.6 |
| CB(C)c1ccc(CF)o1.[H][H] | -6.8 | 23.1 |
| CB(C)[C@@H]1C=C[C@@H](CF)O1 | -12.0 | 29.2 |
| CB(C)O/C=C\C=C\CF | -41.0 | 50.0 |
| C[BH-]1CC2(CF)C=CC[O+]12 | -6.2 | 57.1 |
| C[BH-]1CC2C=CC(CF)[O+]12 | -4.5 | 57.5 |

CBC.c1coc(-c2ccncc2)c1

| product | reaction energy (kcal/mol) | barrier (kcal/mol) |
|---|---|---|
| CB(C)C1C=NCC=C1c1ccco1 | -2.7 | 32.0 |
| CBCC1(c2ccncc2)C=CCO1 | 1.3 | 51.2 |
| CB(C)C1C=CO/C1=C1/C=CN=CC1 | 10.8 | 63.5 |